Calculated reaction energies (gas phase, electronic energies; machine-learned potential, ±0.8 kcal/mol)

reactant: C[C@@:1]12[C@](N)(CF)[C@@H:3]([S:2]1)[C:4]2=C=O
product: C[C:1](C(N)(CF)[CH:3]=[S:2])=[C:4]=C=O
bonds: broken C1–S2, C3–C4
reaction energy: -17 kcal/mol

reactant: C[C@@:1]12C(=[C:3]=O)[C@@H]([C@@]1(N)CF)[S:2]2
product: C[C:1]1=C2[C@@H]([C@@]1(N)CF)[S:2][C:3]2=O
bonds: broken C1–S2; formed S2–C3
reaction energy: -23 kcal/mol

reactant: C[C@@]12C(=[C:3]=O)[C@@H:2]([C@@]1(N)CF)[S:1]2
product: C[C@@]12C(=[CH:2][C@@]1(N)CF)[C:3](=O)[S:1]2
bonds: broken S1–C2; formed S1–C3
reaction energy: -18 kcal/mol